Isomers by computed energy, kJ/mol (electronic energies, gas phase; best shapes found; machine-learned potential, ±3 kJ/mol)

| isomer | energy |
|---|---|
| SSS[C]c1ncccn1 | 0 |
| SSSC1=NC2C=CN=C12 | 71 |
| SSSC1=NC=CC2N=C12 | 75 |
| SSSC1=C=NC=CC=N1 | 82 |